Isomers, calculated energies in kcal/mol (electronic energies, gas phase; best shapes found; ±0.7 kcal/mol)

| isomer | energy |
|---|---|
| C=C[Si](C)(C[SiH2]C)OCC | 0 |
| C=C(C)[SiH](C[SiH2]C)OCC | 10 |
| CCCC(=O)[SiH](C)C[SiH2]C | 25 |
| C=C(OCC)[SiH](C)C[SiH2]C | 37 |

| isomer | energy |
|---|---|
| C=C1/C(=C/NC)[C@@H](Cl)[C@@H]1C | 0 |
| CNCC#CCC/C=C\Cl | 19 |
| C=C=C(CNC)C(Cl)C=C | 20 |
| C#C[C@]1(CNC)[C@H](C)[C@@H]1Cl | 27 |

| isomer | energy |
|---|---|
| CC1(F)CC(=O)ON1 | 0 |
| CC1(F)CC(=O)N1O | 16 |
| CC(C)(F)N1OC1=O | 24 |
| C[C@@]1(F)C[C@]2(O)ON12 | 40 |

| isomer | energy |
|---|---|
| CC(=O)C1=C(C)OC(Cl)C[SiH2]1 | 0 |
| C=C(O)C1=C(C)OC(Cl)C[SiH2]1 | 12 |
| C=C1OC(Cl)C[SiH2]/C1=C(/C)O | 15 |